[R]CSSC (loss of methanethiol): computed barriers for 47 substituents R (gas phase, no zero-point energy; products apart; closed-shell steps only; lowest routes found; from a machine-learned potential)

R = silyl: CSSC[SiH3] → CS.[SiH3]C=S

| R | barrier (kcal/mol) | reaction energy (kcal/mol) |
|---|---|---|
| propynyl | 66.1 ± 0.5 | 26.6 ± 0.5 |
| carbamoyl | 63.6 ± 0.5 | 29.6 ± 0.5 |
| 4-chlorophenyl | 65.9 ± 0.8 | 24.2 ± 0.8 |
| 2-thienyl | 67.1 ± 0.6 | 23.1 ± 0.6 |
| formyl | 56.3 ± 0.4 | 29.9 ± 0.4 |
| amino | 73.6 ± 2.0 | 12.5 ± 0.4 |
| dihydroxyboryl | 62.7 ± 0.5 | 32.7 ± 0.5 |
| chloro | 69.9 ± 0.4 | 26.9 ± 0.4 |
| cyano | 61.7 ± 0.4 | 33.0 ± 0.4 |
| difluoromethyl | 68.0 ± 0.5 | 32.9 ± 0.5 |
| isopropenyl | 67.2 ± 0.5 | 23.6 ± 0.5 |
| acetyl | 57.6 ± 0.5 | 30.0 ± 0.5 |
| trifluoromethoxy | 66.5 ± 2.1 | 24.4 ± 0.6 |
| methyl | 72.1 ± 0.4 | 27.8 ± 0.4 |
| 4-pyridyl | 66.3 ± 0.7 | 27.5 ± 0.7 |
| carboxymethyl | 70.9 ± 0.6 | 30.4 ± 0.6 |
| silyl | 65.0 ± 0.3 | 32.2 ± 0.4 |
| acetamido | 67.2 ± 2.1 | 17.6 ± 0.6 |
| chloromethyl | 71.0 ± 0.4 | 31.0 ± 0.4 |
| ethyl | 71.6 ± 0.4 | 27.7 ± 0.4 |
| H | 71.0 ± 0.3 | 32.5 ± 0.3 |
| allyl | 71.7 ± 0.5 | 28.6 ± 0.5 |
| 4-methylphenyl | 68.5 ± 0.8 | 25.3 ± 0.8 |
| fluoromethyl | 67.7 ± 0.4 | 30.5 ± 0.4 |
| 2-furyl | 67.8 ± 0.6 | 25.0 ± 0.6 |
| methylsulfonyl | 61.4 ± 0.6 | 33.3 ± 0.6 |
| 4-(trifluoromethyl)phenyl | 66.8 ± 1.0 | 26.8 ± 1.0 |
| methoxycarbonyl | 59.0 ± 0.6 | 32.4 ± 0.6 |
| trifluoromethyl | 66.2 ± 0.6 | 35.1 ± 0.6 |
| aminomethyl | 72.2 ± 0.4 | 29.2 ± 0.4 |
| methylsulfinyl | 61.7 ± 0.5 | 31.9 ± 0.5 |
| dimethylphosphino | 66.2 ± 0.5 | 26.7 ± 0.5 |
| oxiranyl | 68.6 ± 0.5 | 28.0 ± 0.5 |
| 2-oxopropyl | 71.7 ± 0.6 | 30.0 ± 0.6 |
| tert-butyl | 70.7 ± 0.6 | 27.3 ± 0.6 |
| fluoro | 72.9 ± 0.4 | 23.9 ± 0.4 |
| propargyl | 72.2 ± 0.5 | 30.1 ± 0.5 |
| methylthio | 70.0 ± 0.4 | 19.1 ± 0.4 |
| cyanomethyl | 70.5 ± 0.5 | 31.6 ± 0.5 |
| carboxy | 57.8 ± 0.5 | 31.6 ± 0.5 |
| bromo | 69.5 ± 0.4 | 28.0 ± 0.4 |
| trimethylsilyl | 66.0 ± 0.6 | 31.8 ± 0.6 |
| phenyl | 68.6 ± 0.7 | 25.8 ± 0.7 |
| ethynyl | 64.8 ± 0.4 | 28.0 ± 0.4 |
| 4-fluorophenyl | 68.8 ± 0.8 | 25.4 ± 0.8 |
| isopropyl | 71.6 ± 0.5 | 28.1 ± 0.5 |
| phenoxy | 71.6 ± 2.2 | 17.9 ± 0.8 |